Addition: 6 computed examples (gas phase, no zero-point energy; relative to separate molecules; closed-shell steps only; from a machine-learned potential, ±0.8 kcal/mol)

(reaction energy; kcal/mol)
NOC1CNC1.S=C(Br)C1=CC1 | NOC1C[NH+](C([S-])(Br)C2=CC2)C1 | -8.8
C1O[SiH2]1.C=CC(C)SP | C[C@H](CC[Si@@H]1CO1)SP | -31.9
C=C(CF)[C-]1C2O[S+]12.CC1N=CCS1 | C[C@H]1SC=CN1[C@@](C)(CF)[C-]1C2O[S+]12 | -11.1
CC1=NC1(C)F.S=C/C=C\Cl | CC1=NC1(F)CS/C=C\CCl | -16.3
C/C=C1\CC1=N.[NH2+]=C1S[BH-]2CC21 | CC(/[NH+]=C1\S[BH-]2CC21)C1CC1=N | -26.4
CC#CNC#N.NOC(F)SBr | CC#CN[C]NC(F)(ON)SBr | +3.9